Isomers, calculated energies in eV (electronic energies, gas phase; best shapes found; from a machine-learned potential, ±0.02 eV)

isomer,energy
CSC(N)=O,0.00
COC(N)=S,0.58
COC(=N)S,1.12
NC1(S)CO1,1.89

isomer,energy
NC1=C(F)CNC1=O,0.00
NC1=C(F)C=NC1O,1.08
N=C/C(F)=C(/N)C=O,1.19
NC1=C(F)C[N+]([O-])=C1,2.77
N[C@]1(C=O)N2C[C@@]21F,2.98
NC1=C(F)CN2OC12,3.19

isomer,energy
C/N=C(/C)NCS,0.00
CN/C(C)=[NH+]\C[S-],0.18
C=C(NC)NCS,0.32
C/N=C(/C)[NH2+]C[S-],1.26

isomer,energy
C/C=C(\C=O)COC,0.00
COCC1=COCC1,0.12
COCC1(C=O)CC1,0.25
COCC1=C[OH+]C[CH-]1,3.43